Easiest calculated reactions found for C=CCC=N, by partner (gas phase, electronic energies; relative to separate molecules; machine-learned potential, ±0.7 kcal/mol)

- formonitrile oxide → N=CCC1C=NOC1 (barrier 15.0 kcal/mol, reaction energy -43.6 kcal/mol)
- 1-methoxybutadiene → CO[C@H]1C=CC[C@@H](CC=N)C1 (barrier 25.2 kcal/mol, reaction energy -39.6 kcal/mol)
- imidazole → C=CC[C@H](N)[C@H]1C=NC=N1 (barrier 26.0 kcal/mol, reaction energy -4.2 kcal/mol)
- pyridine → C=CC[C@H]1N[C@@H]2C=C[C@H]1C=N2 (barrier 31.7 kcal/mol, reaction energy 6.0 kcal/mol)
- N,N-dimethylvinylamine → CN(C)CCC/C=C/C=N (barrier 39.4 kcal/mol, reaction energy -22.6 kcal/mol)
- methanol → COC(C)CC=N (barrier 51.1 kcal/mol, reaction energy -19.6 kcal/mol)